[1,3] hydrogen shift, calculated (gas phase, no zero-point energy; closed-shell steps only; from a machine-learned potential)

barrier, reaction energy in kcal/mol
BCCO → [BH3-]CC=[OH+]: 18.1 ± 0.3, +16.7 ± 0.3
C=CC(CN(C)C)N=O → C=CC(C=[N+](C)C)N[O-]: 41.4 ± 0.7, +18.8 ± 0.6
NC(CC(=O)O)N=O → NC(/C=C(\[O-])O)[NH+]=O: 43.5 ± 0.6, +26.5 ± 0.6
NC=C=C(F)C(=O)F → N=C/C=C(/F)C(=O)F: 45.2 ± 0.6, -16.2 ± 0.6
CO[C@@H]1C(N)=N[C@H]1C → CO[C@@H]1C(=N)N[C@H]1C: 61.4 ± 0.6, +0.1 ± 0.6
O=NC(CBr)c1ccc(Cl)cc1 → O/N=C(\CBr)c1ccc(Cl)cc1: 62.2 ± 0.8, -19.5 ± 0.8